Calculated start, saddle point and product (gas phase, no zero-point energy; machine-learned potential, ±0.7 kcal/mol)

C=C1NC(O)C=C(S)O1 → C=C=N.O=C(S)/C=C\O (retro-[4+2] cycloaddition)

Start (Å)
C 0.2 -2.1 1.2
C -0.0 -0.8 0.9
N 0.8 0.3 1.1
C 1.1 1.1 -0.1
O 2.1 0.6 -0.9
C -0.2 1.3 -0.8
C -1.3 0.6 -0.6
S -2.9 0.9 -1.2
O -1.3 -0.5 0.3
H -0.6 -2.8 1.1
H 1.1 -2.3 1.7
H 1.7 0.0 1.5
H 1.5 2.1 0.2
H 1.7 -0.1 -1.4
H -0.3 2.1 -1.6
H -3.2 -0.4 -1.3

Saddle point (Å), 40.7 kcal/mol above the start
C 0.5 -2.0 1.5
C 0.6 -0.8 1.2
N 0.9 0.4 1.1
C 1.2 1.0 -0.4
O 1.8 -0.0 -1.1
C -0.2 1.4 -0.8
C -1.1 0.4 -0.9
S -2.8 0.9 -1.1
O -0.8 -0.8 -0.6
H -0.3 -2.6 1.0
H 1.2 -2.5 2.1
H 0.4 1.1 1.7
H 1.9 1.8 -0.3
H 1.0 -0.6 -1.3
H -0.4 2.5 -0.9
H -3.2 -0.3 -1.3

Product (Å), 9.7 kcal/mol from the start
C 0.4 -2.2 1.7
C 0.5 -0.9 1.9
N 0.7 0.3 2.0
C 1.3 1.2 -1.2
O 1.8 0.0 -1.1
C -0.0 1.5 -1.2
C -1.0 0.5 -1.1
S -2.7 1.0 -1.1
O -0.7 -0.7 -1.0
H -0.2 -2.5 0.8
H 0.8 -2.9 2.3
H -0.0 0.8 2.6
H 2.1 2.0 -1.3
H 1.1 -0.6 -1.1
H -0.3 2.6 -1.3
H -3.1 -0.2 -1.0

Changing bonds at start, saddle and product (Å; atoms numbered as listed): C2–O9 1.38, 2.34, 3.15; N3–C4 1.45, 1.68, 3.44